Computed activation energies (electronic energies, gas phase; closed-shell steps only; ±0.03 eV)

Start: CB1OCNCN1C#N
- C=NCN(C#N)B(C)O: Ea = 2.48 eV
- CBOCN/C=N/C#N: Ea = 2.69 eV
- CBN(C#N)CNC=O: Ea = 3.20 eV
- [C]1NCB2OCNCN12: Ea = 3.61 eV